Calculated reaction energies (gas phase, no zero-point energy; closed-shell steps only; ±3 kJ/mol)

From C=C1CC(C)(CC)O/C1=C\N
1. C=C(CC)CC(=C)C(=O)CN; energy change 35 kJ/mol
2. C[C@]12CC[C@](C)(C1)/C(=C/N)O2; energy change -47 kJ/mol